Easiest reactions found, calculated (gas phase, no zero-point energy; reactants and products apart; closed-shell steps only; from a machine-learned potential)

reaction, barrier, reaction energy (kcal/mol)
C=C(C#CO)CO -> CC(=C=C=O)CO | 57.8 ± 0.4 | -19.9 ± 0.3
C=C(C#CO)CO -> C=C(C=C=O)CO | 59.9 ± 0.3 | -32.3 ± 0.3
C=C(C#CO)CO -> CC1(C#CO)CO1 | 68.1 ± 0.3 | 10.8 ± 0.3
C=C(C#CO)CO -> C=C1CC1=C(O)O | 69.2 ± 0.3 | -4.5 ± 0.3
C=C(C#CO)CO -> CC1=C=C(O)OC1 | 89.2 ± 0.3 | -7.2 ± 0.3
CC/C(OC)=C1\CN1 -> CCC1(OC)N=C1C | 59.5 ± 0.6 | -13.1 ± 0.6
CC/C(OC)=C1\CN1 -> CC[C@@]1(OC)[C@H]2CN21 | 63.3 ± 0.6 | 4.2 ± 0.6
CC/C(OC)=C1\CN1 -> CC/C(=C/C=N)OC | 73.0 ± 2.1 | -28.2 ± 0.6
CC/C(OC)=C1\CN1 -> CC=C=C1CN1.CO | 83.0 ± 0.6 | 31.7 ± 0.6
CCN(C)C[C@@H]1[C@H](C)[C@H]1N -> CCN(C)C[C-]1[C@H](C)[C@H]1[NH3+] | 74.2 ± 0.7 | 69.5 ± 0.7
CC(=S)/N=C/Cl.CC/C=C/N=N -> CC/C=C/[N+](=N)C(Cl)/N=C(/C)[S-] | 5.5 ± 0.9 | 1.2 ± 0.8
CC(=S)/N=C/Cl.CC/C=C/N=N -> CC/C=C/N1NC(Cl)N=C(C)S1 | 8.3 ± 0.8 | -20.6 ± 0.8
CC(=S)/N=C/Cl.CC/C=C/N=N -> CC[C@@H]1C=NN[C@@](C)(/N=C/Cl)S1 | 12.2 ± 0.8 | -35.0 ± 0.8
CC(=S)/N=C/Cl.CC/C=C/N=N -> CC[C@@H]1C=NN[C@@H](Cl)N1C(C)=S | 17.3 ± 0.8 | -43.5 ± 0.8
CC(=S)/N=C/Cl.CC/C=C/N=N -> C=C(/N=C/Cl)SC(CCC)N=N | 32.0 ± 0.8 | -9.1 ± 0.8